Calculated reaction path (gas phase, no zero-point energy; ±0.4 kcal/mol)

CC(C)c1ccco1.C[O-] → CC(C)c1cc[c-]o1.CO (hydrogen transfer between molecules)

Start (Å)
C -1.5 0.3 1.4
C -0.2 -0.2 1.9
C 0.6 -0.5 0.8
O -0.1 -0.3 -0.3
C -1.4 0.2 0.0
C 2.0 -1.0 0.7
C 2.8 -0.0 -0.1
C 2.0 -2.4 0.1
H -2.3 0.6 1.9
H 0.1 -0.3 2.9
H -2.1 0.5 -0.8
H 2.4 -1.1 1.7
H 2.4 0.1 -1.1
H 3.8 -0.4 -0.2
H 2.9 1.0 0.3
H 1.4 -3.1 0.7
H 3.0 -2.8 -0.0
H 1.5 -2.4 -0.9
C -3.4 2.3 -1.8
O -3.2 1.0 -2.0
H -2.4 2.9 -1.8
H -3.9 2.6 -0.8
H -4.0 2.8 -2.6

Saddle point (Å), 3.2 kcal/mol above the start
C -1.5 0.3 1.4
C -0.2 -0.2 1.9
C 0.6 -0.5 0.8
O -0.1 -0.2 -0.3
C -1.4 0.2 -0.0
C 1.9 -1.0 0.7
C 2.8 -0.0 -0.1
C 2.0 -2.4 0.1
H -2.3 0.6 1.9
H 0.1 -0.3 2.9
H -2.3 0.6 -1.0
H 2.4 -1.0 1.7
H 2.4 0.1 -1.1
H 3.8 -0.4 -0.2
H 2.8 1.0 0.3
H 1.4 -3.1 0.7
H 3.0 -2.8 -0.0
H 1.5 -2.4 -0.9
C -3.3 2.3 -1.7
O -3.1 0.9 -1.9
H -2.3 2.8 -1.7
H -3.8 2.6 -0.7
H -3.9 2.7 -2.5

Product (Å), 1.2 kcal/mol from the start
C -1.4 0.3 1.4
C -0.2 -0.2 2.0
C 0.6 -0.5 0.9
O -0.1 -0.2 -0.3
C -1.4 0.2 0.0
C 2.0 -1.0 0.7
C 2.9 -0.0 -0.1
C 2.0 -2.4 0.1
H -2.3 0.6 2.0
H 0.1 -0.3 3.0
H -2.5 0.6 -1.3
H 2.4 -1.0 1.7
H 2.4 0.1 -1.1
H 3.9 -0.4 -0.2
H 2.9 1.0 0.4
H 1.4 -3.1 0.7
H 3.0 -2.8 0.0
H 1.6 -2.3 -0.9
C -3.3 2.3 -1.8
O -3.2 0.9 -2.0
H -2.4 2.8 -1.8
H -3.8 2.5 -0.8
H -4.0 2.7 -2.6

Changing bonds at start, saddle and product (Å; atoms numbered as listed): C5-H11 1.13, 1.38, 1.76; H11-O20 1.70, 1.23, 1.03